CC#N with 24 partners: lowest calculated barriers found (electronic energies, gas phase; reactants and products apart; closed-shell steps only; from a machine-learned potential)

barrier and reaction energy in kJ/mol
formaldehyde oxide → CC1=NCOO1   -11 ± 2   -231 ± 2
dimethylborane → CC=NB(C)C   43 ± 2   -143 ± 2
diazomethane → CC1=NN=NC1   88 ± 2   -48 ± 2
hydroxyborane → C/C=N/BO   90 ± 1   -115 ± 1
vinyl alcohol → CC(=N)CC=O   102 ± 2   -54 ± 2
methyl azide → Cc1nnnn1C   111 ± 2   -114 ± 2
phosphaethene → C=C=NPC   118 ± 2   -26 ± 1
cyclopentadiene → CC1=N[C@H]2C=C[C@@H]1C2   119 ± 2   -6 ± 2
1-methoxybutadiene → COC1C=CCC(C)=N1   128 ± 3   -91 ± 3
isoprene → CC1=CCN=C(C)C1   133 ± 2   -90 ± 2
2-methoxybutadiene → COC1=CCN=C(C)C1   135 ± 3   -90 ± 3
hydrogen chloride → CC(=N)Cl   155 ± 1   -14 ± 1
imidazole → CC1=N[C@H]2C=N[C@@H]1N2   169 ± 2   100 ± 2
nitric acid → C=C=N.O=[N+]([O-])O   172 ± 2   117 ± 2
methyl vinyl ether → C=C=NC(C)OC   173 ± 2   27 ± 2
pyridine → CC1=N[C@H]2C=C[C@@H]1C=N2   177 ± 3   76 ± 3
hydrogen cyanide → C=C=NC=N   196 ± 2   86 ± 1
dimethylamine → CC(=N)N(C)C   202 ± 2   -51 ± 2
hydrogen peroxide → CC(=N)OO   202 ± 2   -56 ± 1
methyl hydroperoxide → COOC(C)=N   208 ± 2   -45 ± 2
hydrogen sulfide → CC(=N)S   210 ± 1   -19 ± 1
methanol → COC(C)=N   219 ± 2   -51 ± 2
ethanol → CCOC(C)=N   221 ± 2   -50 ± 2
water → CC(=N)O   238 ± 1   -35 ± 1